Computed reactions, easiest found (gas phase, no zero-point energy; products apart)

reaction, barrier, reaction energy (kcal/mol)
CSCN(C)/C(N)=C\Cl >> CSCN(C)C(=N)CCl  47 ± 1  -10 ± 1
CC[C@@H]1/C(=C\N)C(=N)[C@@H]1C >> C/C=C([NH-])/C(C=[NH2+])=C\CC  47 ± 2  41 ± 2
CC[C@@H]1/C(=C\N)C(=N)[C@@H]1C >> CC.CC1C=C(C=N)C1=N  78 ± 1  24 ± 1
CC[C@@H]1/C(=C\N)C(=N)[C@@H]1C >> CCC(CC)/C(C#N)=C\N  83 ± 1  -21 ± 1
CC[C@@H]1/C(=C\N)C(=N)[C@@H]1C >> CC[C@H](/C=C\N)[C@@H](C)C#N  88 ± 1  -18 ± 1
C=C1C(=O)OCCSC1C >> C/C=C(/C)C(=O)OCC=S  50 ± 1  9 ± 1
C=C1C(=O)OCCSC1C >> C=CSC(C)C(=C)C(=O)O  57 ± 1  1 ± 1
C=C1C(=O)OCCSC1C >> CC(=C=O)C(C)SCC=O  62 ± 1  16 ± 1
C=C1C(=O)OCCSC1C >> C=C(C=O)C(C)SCC=O  70 ± 1  13 ± 1